Isomers, calculated energies in kcal/mol (gas phase, no zero-point energy; best shapes found; ±0.6 kcal/mol)

| isomer | energy |
|---|---|
| C=C(Br)C/C=C/C | 0 |
| C=C1C[C@@H](C)[C@H]1Br | 3 |
| C[C@@H]1C[C@@]2(Br)C[C@@H]12 | 12 |

| isomer | energy |
|---|---|
| COC/C=C(C)/C(S)=C\N | 0 |
| COC/C=C(\C)[C@@H]1S[C@@H]1N | 2 |
| COCC/C(C)=C1\SC1N | 4 |
| COC/C=C(\C)C(S)C=N | 4 |
| COC[C@@H]1C(C)=C(S)[C@@H]1N | 6 |

| isomer | energy |
|---|---|
| COP1(=O)OC[SiH3-]O1 | 0 |
| COP(=O)([O-])OC[SiH3] | 8 |
| CO[PH](=O)O[SiH3-]C=O | 36 |
| COP(=O)([O-])[OH+]C[SiH2-] | 54 |
| [O-]P1(O)(OC[SiH3])CO1 | 63 |

| isomer | energy |
|---|---|
| O=C1[C@@H](Cl)[C@H]2CNCN12 | 0 |
| O=C=C(Cl)C1CNCN1 | 21 |
| OC1=C(Cl)C2CNCN12 | 24 |
| C=NCC(N)C(Cl)=C=O | 29 |
| C=NC(CN)C(Cl)=C=O | 29 |
| C=NCNCC(Cl)=C=O | 35 |

| isomer | energy |
|---|---|
| CC(=N)[C@H]1C=C[C@@H](O)[C@H]1C | 0 |
| C[C@H]1[C@@H]2[C@@H]3C[C@H]1O[C@@]2(C)N3 | 2 |
| C[C@@H]1[C@H]2C=C[C@@H]1[C@](C)(N)O2 | 7 |

| isomer | energy |
|---|---|
| C=C(CO)C(C)OC=O | 0 |
| C=C1[C@@H](O)[C@H](O)O[C@@H]1C | 3 |
| C=C1[C@H](O)C[C@@H](O)[C@@H]1O | 4 |
| C=C([C@@H](C)O)[C@@H](O)C=O | 8 |
| C[C@H]1O[C@@]1(C)[C@@H](O)C=O | 15 |
| C/C(O)=C1/C[C@H](O)[C@@H]1O | 16 |
| C[C@@H](O)[C@@]1(C)O[C@H]1C=O | 16 |